Computed reactions, easiest found (gas phase, electronic energies; reactants and products apart; closed-shell steps only)

Reactant: C/C=N/C(OC)N(C)N
Product: C=NN.CC/N=C\OC
Barrier: 54.4 ± 0.7 kcal/mol
Reaction energy: 18.4 ± 0.6 kcal/mol

Reactant: C/C=N/C(OC)N(C)N
Product: CC/N=C\OC.CN=N
Barrier: 54.4 ± 0.7 kcal/mol
Reaction energy: 20.6 ± 0.6 kcal/mol

Reactant: C/C=N/C(OC)N(C)N
Product: C=C/N=C/OC.CNN
Barrier: 65.8 ± 0.7 kcal/mol
Reaction energy: 17.5 ± 0.6 kcal/mol

Reactant: C/C=N/C(OC)N(C)N
Product: C/C=N/[C-](OC)N(C)[NH3+]
Barrier: 70.2 ± 0.6 kcal/mol
Reaction energy: 64.5 ± 0.6 kcal/mol

Reactant: C/C=N/C(OC)N(C)N
Product: C=CNC(OC)N(C)N
Barrier: 70.5 ± 0.6 kcal/mol
Reaction energy: 5.1 ± 0.6 kcal/mol

Reactant: C/C=N/C(OC)N(C)N
Product: C=NC(/N=C/C)OC.N
Barrier: 72.3 ± 2.1 kcal/mol
Reaction energy: -5.2 ± 0.6 kcal/mol

Reactant: C=C1CCC1=O.O=CSC1CC1
Product: C1CC2=C1COC(SC1CC1)O2
Barrier: 34.5 ± 0.8 kcal/mol
Reaction energy: 4.8 ± 0.8 kcal/mol

Reactant: C=C1CCC1=O.O=CSC1CC1
Product: O=C1CC=C1CC(O)SC1CC1
Barrier: 38.0 ± 0.8 kcal/mol
Reaction energy: -10.5 ± 0.8 kcal/mol

Reactant: C=C1CCC1=O.O=CSC1CC1
Product: O=C(CC1=C(O)CC1)SC1CC1
Barrier: 46.1 ± 0.8 kcal/mol
Reaction energy: -21.8 ± 0.8 kcal/mol

Reactant: C=C1CCC1=O.O=CSC1CC1
Product: O=CSC1(CC2=C(O)CC2)CC1
Barrier: 53.5 ± 0.8 kcal/mol
Reaction energy: -15.1 ± 0.8 kcal/mol

Reactant: C=C1CCC1=O.O=CSC1CC1
Product: O=CS[C@H]1C[C@@H]1CC1=C(O)CC1
Barrier: 57.5 ± 0.8 kcal/mol
Reaction energy: -12.9 ± 0.8 kcal/mol

Reactant: CC[C@H](NO)[C@@H](OC)[C@H](C)O
Product: CCC(=N)[C@@H](OC)[C@H](C)O.O
Barrier: 63.4 ± 0.8 kcal/mol
Reaction energy: -26.6 ± 0.8 kcal/mol

Reactant: C1=CC2CCC=C1O2
Product: C=C/C=C\C(=O)C=C
Barrier: 35.4 ± 0.3 kcal/mol
Reaction energy: -27.2 ± 0.3 kcal/mol

Reactant: C1=CC2CCC=C1O2
Product: c1coc(C2CC2)c1
Barrier: 40.6 ± 0.3 kcal/mol
Reaction energy: -34.9 ± 0.3 kcal/mol

Reactant: C1=CC2CCC=C1O2
Product: C1=CC2=CCC(C1)O2
Barrier: 52.4 ± 0.3 kcal/mol
Reaction energy: -2.1 ± 0.3 kcal/mol

Reactant: C1=CC2CCC=C1O2
Product: C1=C2O[C@H](C1)[C@H]1C[C@@H]21
Barrier: 73.7 ± 0.4 kcal/mol
Reaction energy: 28.3 ± 0.3 kcal/mol

Reactant: C=C[C@]1(O)C[C@H](O)OC1=O
Product: C=CC(O)(CC=O)C(=O)O
Barrier: 53.7 ± 0.4 kcal/mol
Reaction energy: 3.4 ± 0.4 kcal/mol

Reactant: C=C=CCNF.N=C1CNN1S
Product: C=C(CCNF)SN1NCC1=N
Barrier: 36.5 ± 1.0 kcal/mol
Reaction energy: -39.7 ± 0.8 kcal/mol

Reactant: N=NC1OCO1.O=C(Br)CCl
Product: OC(Br)(CCl)NN=C1OCO1
Barrier: 41.4 ± 0.8 kcal/mol
Reaction energy: -21.7 ± 0.8 kcal/mol

Reactant: COC(=C=O)C1=C(F)CN1
Product: C=C(F)C(=N)C(=C=O)OC
Barrier: 28.4 ± 0.7 kcal/mol
Reaction energy: -26.3 ± 0.7 kcal/mol

Reactant: COC(=C=O)C1=C(F)CN1
Product: CO/C(C=O)=C1/N2CC12F
Barrier: 53.6 ± 0.7 kcal/mol
Reaction energy: 12.8 ± 0.7 kcal/mol

Reactant: COC(=C=O)C1=C(F)CN1
Product: C=O.O=C=C=C1NCC1F
Barrier: 58.2 ± 0.7 kcal/mol
Reaction energy: -4.5 ± 0.7 kcal/mol

Reactant: N/C=C(/CF)CC=S
Product: N=C[C@]1(CF)C[C@@H]1S
Barrier: 20.3 ± 0.6 kcal/mol
Reaction energy: 7.6 ± 0.6 kcal/mol

Reactant: N/C=C(/CF)CC=S
Product: N[C@H]1S[C@H]2C[C@@]12CF
Barrier: 39.7 ± 0.6 kcal/mol
Reaction energy: 11.1 ± 0.6 kcal/mol

Reactant: N/C=C(/CF)CC=S
Product: N=CC(/C=C\S)CF
Barrier: 50.9 ± 0.6 kcal/mol
Reaction energy: 3.7 ± 0.6 kcal/mol

Reactant: N/C=C(/CF)CC=S
Product: N[C@H]1/C(=C\F)C[C@@H]1S
Barrier: 58.2 ± 0.6 kcal/mol
Reaction energy: 12.3 ± 0.6 kcal/mol

Reactant: N/C=C(/CF)CC=S
Product: N=C/C(=C\C=S)CF.[H][H]
Barrier: 68.8 ± 0.6 kcal/mol
Reaction energy: 34.9 ± 0.6 kcal/mol

Reactant: CC1CNN[SiH2]1
Product: CC(C=N)[SiH2]N
Barrier: 65.4 ± 2.0 kcal/mol
Reaction energy: -26.8 ± 0.4 kcal/mol

Reactant: CC1CNN[SiH2]1
Product: C[C@H]1CN[Si@@H]1N
Barrier: 68.1 ± 0.4 kcal/mol
Reaction energy: -45.1 ± 0.4 kcal/mol

Reactant: CC1CNN[SiH2]1
Product: CC1CN[NH2+][SiH-]1
Barrier: 75.9 ± 0.4 kcal/mol
Reaction energy: 28.2 ± 0.4 kcal/mol

Reactant: CC[Si]1(C)CC1(C)C
Product: C=C(C)C[SiH](C)CC
Barrier: 49.2 ± 0.6 kcal/mol
Reaction energy: -11.5 ± 0.6 kcal/mol

Reactant: CC#CC1CC1=C=CC
Product: CC1=C=CCC#CC1C
Barrier: 29.1 ± 0.4 kcal/mol
Reaction energy: -0.2 ± 0.4 kcal/mol

Reactant: CC#CC1CC1=C=CC
Product: CC#CCC1=CC/1=C/C
Barrier: 68.9 ± 0.4 kcal/mol
Reaction energy: 6.5 ± 0.4 kcal/mol

Reactant: CC#CC1CC1=C=CC
Product: C=C=C=CCC=C=CC
Barrier: 70.4 ± 0.4 kcal/mol
Reaction energy: -4.9 ± 0.4 kcal/mol